Calculated relative energies of isomers, kcal/mol (gas phase, electronic energies; best shapes found; machine-learned potential, ±0.6 kcal/mol)

| isomer | energy |
|---|---|
| C=NC1=NCC(Cl)=C1 | 0.0 |
| C=NC(=C=CCl)N=C | 43.6 |
| C=N/C=N/CC#CCl | 47.4 |
| C=NC(C#CCl)N=C | 54.4 |

---

| isomer | energy |
|---|---|
| O=C(F)NC1CCC=N1 | 0.0 |
| O=C1NN2[C@@H](F)CC[C@@H]12 | 41.0 |
| O=C(NF)C1CCC=N1 | 60.7 |
| O/C(=N/F)C1CCC=N1 | 65.1 |
| [O-]/C(=N\F)C1CCC=[NH+]1 | 86.4 |
| O=C1C2CCCN2N1F | 89.2 |

---

| isomer | energy |
|---|---|
| C/C(=C/N)C(C)(Cl)CC=N | 0.0 |
| C/C(C=N)=C(\Cl)CC(C)N | 0.5 |
| C/C(=C/N)[C@]1(Cl)C[C@@H](N)C1 | 6.2 |

---

| isomer | energy |
|---|---|
| C=C(CC#N)/N=C(/C)CC | 0.0 |
| C=C=NC(C)(CC)N=C=C | 37.9 |
| C#CNC(C)(CC)N=C=C | 52.0 |

---

| isomer | energy |
|---|---|
| C=C(CC)C(C)(C)Br | 0.0 |
| C/C=C(\Br)CC(C)C | 1.5 |
| CCC1(Br)CC1(C)C | 7.8 |

---

| isomer | energy |
|---|---|
| C[C@@]1(O)C(=S)CC[C@H]1Br | 0.0 |
| C[C@@]1(O)C(S)=CC[C@H]1Br | 1.2 |
| CC(=O)/C(S)=C\CCBr | 9.6 |
| C[C@@]12O[C@]1(S)CC[C@H]2Br | 10.4 |

---

| isomer | energy |
|---|---|
| C/C(Cl)=C\C(C)Cl | 0.0 |
| C=C(CCl)C(C)Cl | 1.5 |
| C=C[C@@H](Cl)[C@@H](C)Cl | 2.5 |
| CC(Cl)/C=C\CCl | 3.5 |
| CC(Cl)C1(Cl)CC1 | 8.3 |
| C[C@@H](Cl)[C@H]1C[C@H]1Cl | 9.5 |

---

| isomer | energy |
|---|---|
| C=CCOS#N | 0.0 |
| C=CCSN=O | 9.6 |
| O=NSC1CC1 | 15.4 |
| C=CCON=S | 22.9 |

---

| isomer | energy |
|---|---|
| OC1=C(Br)N=CNC1 | 0.0 |
| O=C1C=NCNC1Br | 0.6 |
| O=C1CNCN=C1Br | 3.9 |
| OC1=CNCN=C1Br | 8.4 |
| C=NCC(=O)C(=N)Br | 16.8 |
| C=C(O)/C(Br)=N\C=N | 17.7 |
| C=NC(Br)C(=O)C=N | 19.0 |
| OC12CN1CN=C2Br | 23.4 |
| C=NC/N=C(/Br)C=O | 28.4 |
| [O-]C1(Br)C#[N+]CNC1 | 43.0 |

---

| isomer | energy |
|---|---|
| N=CC(=O)/C=C/S | 0.0 |
| NCC(=O)C=C=S | 2.4 |
| N/C=C(\S)C=C=O | 3.0 |
| NC1C(=O)C=C1S | 3.7 |
| N/C=C(/S)C=C=O | 4.7 |
| NC1C(=O)CC1=S | 9.0 |